Loss of formaldehyde, calculated (electronic energies, gas phase; products apart, ions in contact; closed-shell steps only; ±0.6 kcal/mol)

barrier, reaction energy in kcal/mol
- C=C(CO)NC(=O)O → C=CNC(=O)O.C=O: 95.3, 21.2
- CO/C(=C\C=[O+]/C)OC(C)=O → C/[O+]=C\C=C/OC(C)=O.C=O: 77.8, 19.8
- C=C=CN([SiH3])CO → C=C=CN[SiH3].C=O: 49.5, 18.3
- CON1C=NC(CO)BC1 → C=O.CON1C=[NH+]C=[BH-]C1: 34.3, 29.8
- OCCC1=C(F)OCCC1 → C=O.CC1=C(F)OCCC1: 91.4, 18.8
- CCN(C(=S)OC)C(C)N → C=O.CCN([C]S)C(C)N: 76.6, 61.3
- N=C=C=NC(N)CO → C=O.N=C=C/N=C\N: 41.2, -4.2
- O=CC1(S)N=CCCN1 → C=O.S=C1N=CCCN1: 71.9, 15.0
- CC(=S)[C@@H]1CCO[C@]1(C)CO → C=O.CC(=S)[C@@H]1CCO[C@H]1C: 100.4, 22.3
- COC1(N=C=S)CS1 → C=O.S=C/N=C1/CS1: 62.0, 36.2
- NN=C=CSCO → C=O.N/N=C\C=S: 37.5, 6.1
- C=C(C)[C@@](C)(OC)[C@H](C)N → C=O.CC(C)=C(C)C(C)N: 50.1, 13.6
- COC1(O)C=CCC1=S → C=O.OC1=CCCC1=S: 47.2, 1.9
- CCP(CCF)C(C)CO → C=O.CCP(CC)CCF: 89.5, 18.7
- COC(F)N=C=S → C=O.F/C=N/C=S: 60.3, 31.7
- CON/C=C/OCl → C=O.N=CCOCl: 29.0, -24.9
- C[C@@]12C[C@@H]1NCON2 → C=O.CC(=N)CC=N: 30.4, -25.0
- CC(N)(CN1CO1)ON → C=O.CC(N)(C=N)ON: 60.8, -26.9